Isomers by computed energy, kcal/mol (electronic energies, gas phase; best shapes found; ±0.5 kcal/mol)

C=C1C=PCC1=O  0.0
C=C=C=PC(C)=O  40.6
C=C=CP1CC1=O  49.9
C#C[C@@H]1P2C[C@]12O  55.2
C#CCOC1=PC1  72.0